Calculated reactions (gas phase, electronic energies; reactants and products apart; ±0.8 kcal/mol)

[CH2:3]=[PH:4].c1csc(COC([CH3:1])=[O:2])c1>>c1csc(COC(=[CH2:1])[O:2][PH:4][CH3:3])c1
broken C1–H5; formed O2–P4, H5–C3
barrier 32 kcal/mol, ΔE -7 kcal/mol

C=[PH:3].C[C:1](OCc1cccs1)=[O:2]>>C=[P:3][O:2][CH:1](C)OCc1cccs1
broken P3–H4; formed C1–H4, O2–P3
barrier 45 kcal/mol, ΔE -11 kcal/mol

C=[PH:3].C[C:1](=O)[O:2]Cc1cccs1>>C=[P:3][O:2]Cc1cccs1.C[CH:1]=O
broken C1–O2, P3–H4; formed C1–H4, O2–P3
barrier 53 kcal/mol, ΔE 4 kcal/mol